[1,5] shift of a group, calculated barrier and reaction energy (electronic energies, gas phase; closed-shell steps only)

barrier, reaction energy in kcal/mol
- C/C(C#CS/C(C)=C/F)=C/O → CC(=C=C=S)C(O)/C(C)=C/F: 69 ± 1, +2 ± 1
- CC1=C(CS)C=CNC1(C)O → CC1=C(O)NC(C)C=C1CS: 70 ± 2, +7 ± 1
- C=C/C(C)=C(\CCl)SC → C=C(SC)/C(C)=C\CCl: 46 ± 1, -1 ± 1
- C=C(N=O)C1=CC1(C)OC → CC/C(N=O)=C1C=C/1OC: 85 ± 1, -3 ± 1
- CNC1(N)C=CC=N1 → CNC1=NC=CC1N: 40 ± 1, -8 ± 1
- C=N/C(C=O)=C1/NC1Cl → N=C1C(C=O)=NCC1Cl: 32 ± 1, -46 ± 1